Calculated reactions (electronic energies, gas phase; ±2 kJ/mol)

C=CCO/C=C\Br

| product | barrier (kJ/mol) | kind |
|---|---|---|
| C=CCC(Br)C=O | 127 | [3,3] sigmatropic shift |
| C=CC.O=C=CBr | 205 | loss of propene |
| C=C=C.O=CCBr | 246 |  |